Computed activation energies (electronic energies, gas phase; relative to separate molecules; closed-shell steps only; from a machine-learned potential)

product, barrier (kJ/mol)

# CCCC(=O)C(=O)CO
C=O.CCCC(O)=C=O	232 ± 2  (loss of formaldehyde)
CCCC(=O)/C(O)=C\O	297 ± 2  ([1,3] hydrogen shift)
O=C1CCCC1(O)CO	333 ± 2
CCC.O=C1COC1=O	351 ± 2


# C#CC(=C)[O-]
[O-]C1=C=CC1	205 ± 1  (ring closure (ring of 4))
[C-]#CC(=C)O	217 ± 1  ([1,4] hydrogen shift)
C#CC(=[CH-])O	247 ± 1  ([1,3] hydrogen shift)
[C-]#CC(C)=O	266 ± 1  ([1,4] hydrogen shift)


# CN/C=C1\COC(C)C1=N
C/N=C/[C@@H]1CO[C@@H](C)C1=N	266 ± 3  ([1,3] hydrogen shift)
C=CC(=N)/C(=C/NC)CO	300 ± 3
C=C(CNC)C(=N)C(C)=O	300 ± 9
CN/C=C\COC(C)C#N	405 ± 3
CCOC/C(C#N)=C\NC	412 ± 3


# CC=C=C1CC=CC1C
C/C=C1/[C@@H]2[C@H](C)C=C[C@H]12	308 ± 9
CC#C[C@@]12CC[C@@H]1[C@@H]2C	357 ± 2


# C/N=C(/C)BO.O=C(S)C1CN1
C/N=C(/C)B(O)O[C@@H](S)[C@H]1CN1	76 ± 4  (addition)
C/N=C(/C)B(O)S.O=CC1CN1	110 ± 4


# CN=C=C1SCOC1C
C=COCSC#CNC	269 ± 3
C=NC#CC(C)OCS	306 ± 3